Easiest reactions found, calculated (electronic energies, gas phase)

CO[C@@]1(C)O[C@@H]2CN1O2

| product | barrier (kJ/mol) | reaction energy (kJ/mol) |
|---|---|---|
| C=NC(C)(OC)OC=O | 114 ± 9 | -234 ± 3 |